[1,3] hydrogen shift, calculated (electronic energies, gas phase; closed-shell steps only)

barrier, reaction energy in kcal/mol
C=CCC(=O)N(C)C → C=C/C=C(\O)N(C)C: 60.1 ± 0.6, +17.8 ± 0.6
CN(CC=O)C(=O)CC(N)=O → CN(CC=O)/C(O)=C/C(N)=O: 61.9 ± 0.8, +19.7 ± 0.8
C/C(CO)=N/P → C=C(CO)NP: 63.5 ± 0.4, +0.9 ± 0.4
CC(=O)N(C)Cc1cccs1 → C=C(O)N(C)Cc1cccs1: 65.2 ± 0.8, +25.1 ± 0.8
CC(=O)OCN(C)C(C)=O → C=C(O)N(C)COC(C)=O: 66.3 ± 0.7, +23.5 ± 0.7
CC1=C(N=O)CC1C=O → CC1=C(N=O)C/C1=C/O: 66.7 ± 0.6, +5.5 ± 0.6
COCCN(C)C(C)=O → C=C(O)N(C)CCOC: 67.2 ± 0.6, +25.9 ± 0.6
C=C(C)CN(C)C(=O)CB(O)O → C=C(C)C[NH+](C)C(=O)C=[B-](O)O: 68.0 ± 0.8, +25.7 ± 0.8
C/N=C1\C=C(C)OC1 → CNc1coc(C)c1: 69.5 ± 0.6, -3.4 ± 0.6
CN(CC1CC1)C(=O)COC(F)(F)F → C[NH+](CC1CC1)/C([O-])=C/OC(F)(F)F: 69.9 ± 1.0, +35.4 ± 1.0
C=C=NC(C)(C)CC=O → C=C=NC(C)(C)/C=C/O: 69.9 ± 0.6, +8.2 ± 0.6
CN(C)CC(=O)N(C)CCl → CN(C)/C=C(\O)N(C)CCl: 70.2 ± 0.7, +14.3 ± 0.7
NC1=NOC1=O → N=C1NOC1=O: 70.2 ± 0.4, +4.0 ± 0.4
O=C1NC12CC2 → OC1=NC12CC2: 71.0 ± 0.4, +10.4 ± 0.4
CC(=O)/C=C(/[O-])CCO → CC(=O)C/C([O-])=C/CO: 71.0 ± 0.4, +15.7 ± 0.4